COC(=O)/C=C/P(C)C with 9 partners: lowest calculated barriers found (gas phase, electronic energies; relative to separate molecules; closed-shell steps only; from a machine-learned potential)

- hydrogen cyanide → COC1=CC(P(C)C)N=CO1 (barrier 39.4 ± 0.8 kcal/mol, reaction energy 1.4 ± 0.8 kcal/mol)
- hydroxylamine → CO/C(O)=C/C(ON)P(C)C (barrier 31.4 ± 0.8 kcal/mol, reaction energy 7.4 ± 0.8 kcal/mol)
- formonitrile oxide → COC(=O)[C@@H]1C=NO[C@H]1P(C)C (barrier 10.1 ± 0.8 kcal/mol, reaction energy -43.0 ± 0.9 kcal/mol)
- phosphine → COC(=O)C(P)CP(C)C (barrier 42.1 ± 2.1 kcal/mol, reaction energy -23.8 ± 0.7 kcal/mol)
- vinyl alcohol → COC(=O)CC(CC=O)P(C)C (barrier 23.5 ± 0.8 kcal/mol, reaction energy -30.0 ± 0.8 kcal/mol)
- ethanol → CO/C(O)=C/C(CCO)P(C)C (barrier 62.8 ± 0.8 kcal/mol, reaction energy 4.0 ± 0.8 kcal/mol)
- methanethiol → COC(O)(/C=C/P(C)C)SC (barrier 38.9 ± 0.8 kcal/mol, reaction energy 4.4 ± 0.8 kcal/mol)
- ozone → COC(=O)/C=C/P1(C)(C)OOO1 (barrier -1.0 ± 0.9 kcal/mol, reaction energy -61.0 ± 0.9 kcal/mol)
- methyl vinyl ether → CO/C=C\O/C(=C\CP(C)C)OC (barrier 73.0 ± 0.9 kcal/mol, reaction energy 17.9 ± 0.9 kcal/mol)